Addition, calculated reaction energy (gas phase, no zero-point energy; relative to separate molecules; closed-shell steps only; from a machine-learned potential)

(reaction energy; kcal/mol)
- CP(N)C#CN.N#C/C=N\CO → CP(N)C#CNC(=N)/C=N\CO: -14.5 ± 0.8
- C/N=C(/O)S.O=C(Br)CCl → C/N=C(\S)OC(O)(Br)CCl: -4.6 ± 0.7
- CC1=C(F)OC1.O/N=C/S → C[C@@H]1CO[C@@]1(F)[C@@H](S)N=O: -20.5 ± 0.7
- C=C(O)C1PS1.CC1(C)C=C1Br → CC1(C)[C@@H](Br)[C@@H]1CC(=O)[C@@H]1PS1: -59.8 ± 0.8
- C=NCOCS.O/N=C\C1CO1 → ON(/C=C1\CO1)CNCOCS: 1.7 ± 0.8
- C=C1CP1S.OC1=C(O)NC1 → OC1=NC[C@@]1(O)C[C@H]1CP1S: -52.0 ± 0.8
- C=NCC(C)=S.NC1=CC(Cl)C1 → C=NCC(=C)S[C@]1(N)C[C@@H](Cl)C1: -16.8 ± 0.8
- C1=CCCC1.N=c1[c-][nH+]c(Br)no1 → N=C1[C]N[C@@H](Br)N([C@H]2C=CCC2)O1: -16.2 ± 0.9
- C=C=C=O.OCC(Cl)SO → O=C=CCC(Cl)(CO)SO: -42.9 ± 0.7
- N#CCC=N.NCC(N)C=O → N=CCC(=N)NCC(N)C=O: -15.0 ± 0.8
- CC(Cl)=C(O)O.CN1C=NCN1 → CN1NCN[C@@H]1[C@](C)(Cl)C(=O)O: -30.4 ± 0.8
- C=C1NC1(F)F.O=NNCCO → O=NNCCOCC1NC1(F)F: -24.1 ± 0.8
- C/N=C(\N)CCl.C1=CCSC=C1 → C=N[C@@](N)(CCl)[C@@H]1CC=CCS1: -8.5 ± 0.8
- C=C1CC1N=O.N#CN(Br)CF → C=C1C/C1=N/OC(=N)N(Br)CF: -22.0 ± 0.8
- CC1CN=NS1.CONC1=CC1 → CON[C@@H]1C[C@H]1N1N=C[C@H](C)S1: -38.1 ± 0.8
- C=C1CC1(Cl)Cl.CO[SiH](C)S → CO[Si@@](C)(S)[C@@]1(C)CC1(Cl)Cl: -46.0 ± 0.8
- CC1CN=NS1.CONC1=CC1 → CONC1(N2N=CC(C)S2)CC1: -42.6 ± 0.8
- NCCSC=S.OC1N=CN1 → NCCSC([S-])[NH+]1C=NC1O: 12.8 ± 0.8
- C=C(C)/C=C/Cl.CN(N)CCS → CC(C)=CC(Cl)CN(N)CCS: -23.1 ± 0.8
- Cc1nn(Cl)[nH]so1.Cl/N=C\C1OO1 → C=C1OSNN(Cl)N1C(NCl)C1OO1: 8.2 ± 1.0
- C1=CCCC1.N=c1[c-][nH+]c(Br)no1 → N=C1ON=C(Br)N[C@@H]1[C@@H]1C=CCC1: -66.2 ± 0.9
- BrC1C=CS1.S=C=CC(=S)Br → S=C=C=C(Br)S[C@@H]1C[C@@H](Br)S1: -15.8 ± 0.8
- C#CC1=CN1.O=C1CCC1=S → C#CC1=[NH+][C@@H]1[C@]1([O-])CCC1=S: 13.6 ± 2.2
- COC1CC1.N=C=CC1C=C1 → CO[C@@H]1C[C@H]1[C@@H]([C]N)C1C=C1: 4.6 ± 0.8
- CC1=C(F)OC1.O/N=C/S → C[C@@H]1CO[C@@]1(F)O/N=C/S: -36.4 ± 0.7